Calculated reaction energies (gas phase, no zero-point energy; relative to separate molecules; products apart, ions in contact; from a machine-learned potential, ±0.6 kcal/mol)

From Br.O=[N+]([O-])/C=C\Cl

| product | reaction energy (kcal/mol) | kind |
|---|---|---|
| [O-]/[N+](O)=C/C(Cl)Br | -9 | addition |
| ON(/C=C\Cl)OBr | 21 | addition |
| [O-][N+](O)(Br)/C=C\Cl | 22 | addition |
| O=[N+]([O-])CC(Cl)Br | -23 | addition |

From Br.C[Si](C)(C)/C=C/[N+](=O)[O-]

| product | reaction energy (kcal/mol) | kind |
|---|---|---|
| C[Si](C)(C)/C=C/Br.O=NO | -1 |  |
| C[Si](C)(C)/C=C/N=O.OBr | 30 |  |

From C=NNCC(=C)C

| product | reaction energy (kcal/mol) | kind |
|---|---|---|
| C=C(C)CCN=N | -3 | [3,3] sigmatropic shift |
| CC1=CNNCC1 | -16 |  |
| C=NN1CC1(C)C | 8 |  |
| C=C(C)C/N=N/C | -2 | [1,3] hydrogen shift |
| CC1(C)CN=NC1 | -22 |  |

From C/[O+]=C/C(=O)O

| product | reaction energy (kcal/mol) | kind |
|---|---|---|
| COC=[OH+].[C-]#[O+] | -15 | loss of carbon monoxide |
| COC(O)C#[O+] | 13 | [1,2] shift of a group |
| C[O+]=C=C(O)O | 34 | [1,3] hydrogen shift |
| C[O+]=C=C=O.O | 46 | loss of water |
| C.O=C(O)C#[O+] | 14 | loss of methane |

From C#CC/C=C\[N+](=O)[O-].S

| product | reaction energy (kcal/mol) | kind |
|---|---|---|
| C#CC/C=C\N(O)OS | 15 | addition |
| C#CC/C=C\[N+]([O-])(O)S | 27 | addition |

From C[C@@]1(Br)C(=S)[C@H](F)[C@@H]1O

| product | reaction energy (kcal/mol) | kind |
|---|---|---|
| CC(Br)(C=O)/C(S)=C/F | -8 |  |
| C/C(Br)=C(/S)C(F)C=O | -7 |  |
| CC(Br)=C=S.O/C=C\F | 26 | retro-[2+2] cycloaddition |
| C/C(Br)=C(S)/C(F)=C/O | -3 |  |
| C[C@@H](Br)C(=S)[C@H](F)C=O | -8 |  |

From CC1=C(OO)CC1

| product | reaction energy (kcal/mol) | kind |
|---|---|---|
| C=C(C)C(=C)OO | -9 | ring opening |

From C#C/C(=N\CC)OC(C)C

| product | reaction energy (kcal/mol) | kind |
|---|---|---|
| C=C=C(/N=C/C)OC(C)C | 5 | [1,5] hydrogen shift |
| C=C=C(/N=C\C)OC(C)C | 10 | [1,5] hydrogen shift |
| C#CC(=O)NCC.C=CC | 6 | loss of propene |
| C=C=C=NCC.CC(C)=O | 20 | loss of acetone |
| C#C/C(O)=N\CC.C=CC | 18 | loss of propene |
| C=NC(=C=CC)OC(C)C | 8 | [1,5] shift of a group |